Isomers, calculated energies in kcal/mol (gas phase, no zero-point energy; best shapes found; from a machine-learned potential, ±0.5 kcal/mol)

CC/C=C\BCl  0
CC1CCB1Cl  1
C=CCCBCl  5
ClBCC1CC1  11
ClC1CBCC1  14

CC(C)(C)/C(CB(O)O)=N\O  0
CC(N=O)C(C)(C)CB(O)O  18
CC(C)(C)C(CB(O)O)N=O  19
CC(C)(C)CCB(O)ON=O  32
CC(C)(C)C1CB(O)ON1O  36

FBCCl  0
FCBCl  19
F[CH-]B[ClH+]  85

CBCC#N  0
C=C=NBC  1
CBC=C=N  15
C[B-]12CC1=[NH+]2  32

C#CC/C=C(\S)C(C)=O  0
C#CCCC(=S)C(C)=O  2
C=C1CC1C(=S)C(C)=O  5
C#CC/C=C(\S)C(=C)O  14
C#CCC1S/C1=C(/C)O  17
C#CC[C@@H]1C(=S)[C@]1(C)O  34

C1CON=C(CC2CCC2)C1  0
O=N[C@@H]1CCC[C@@H]2CC[C@@H]2C1  7
C=CCO/N=C\CC1CCC1  21
C=CCC(CC1CCC1)N=O  27

CCC1CN=CO1  0
C[C@@H]1CC=N[C@@H]1O  0
CCC/C=N\C=O  7
CC/C=C\N=C/O  10
CC/C=C/N=C\O  11

N#C/C(CC(F)F)=N/O  0
N#C/C(CC(F)F)=[NH+]\[O-]  11
N#CC(CC(F)F)N=O  18

NOC1COC1=O  0
O=C1NOC1CO  2
NOC(=C=O)CO  21
NOC1=C(O)OC1  36
[NH3+]OC1=C([O-])OC1  60

C/C=C(/N)C([SiH3])CC#N  0
C=C=NC(C)/C(N)=C\[SiH3]  23
C=C=NC(C)C(=N)C[SiH3]  24